Computed reactions and barriers (gas phase, no zero-point energy; machine-learned potential)

C=C(C)C1=C[C:1](=C)[PH:2]1 → C=C(C)C(C=[C:1]=C)=[PH:2] (ring opening): broken C1–P2; barrier 33.4 ± 0.6 kcal/mol, reaction energy +17.4 ± 0.6 kcal/mol

C=C(C)C1=[CH:2][C:1](=C)[PH:3]1 → C=C(C)C1=[P:3][CH:2]1[CH:1]=C (rearrangement): broken C1–P3, P3–H4; formed C1–H4, C2–P3; barrier 51.2 ± 2.1 kcal/mol, reaction energy +8.1 ± 0.6 kcal/mol

C=C(C)[C:2]1=[CH:1]C(=C)[PH:3]1 → C=C(C)[C@@H:2]1[C@H:1]2C(=C)[P:3]21 (rearrangement): broken P3–H4; formed C1–P3, C2–H4; barrier 54.1 ± 2.1 kcal/mol, reaction energy +11.7 ± 0.6 kcal/mol

C=C1[CH:1]=C(C(C)=[CH2:2])[PH:3]1 → C=C1[CH:1]2C(=C(C)[CH3:2])[P:3]12 (rearrangement): broken P3–H4; formed C1–P3, C2–H4; barrier 60.5 ± 0.7 kcal/mol, reaction energy +17.1 ± 0.6 kcal/mol

C=C(C)C1=CC(=[CH2:1])[PH:2]1 → C=C(C)C1=[P:2]C([CH3:1])=C1 ([1,5] hydrogen shift): broken P2–H3; formed C1–H3; barrier 63.2 ± 0.6 kcal/mol, reaction energy +16.0 ± 2.1 kcal/mol

CC(C1=CC(=[CH2:1])P1)=[CH2:2] → CC1=C2C=C(P2)[CH2:1][CH2:2]1 (ring closure (ring of 6)): formed C1–C2; barrier 85.6 ± 0.6 kcal/mol, reaction energy +83.9 ± 0.6 kcal/mol